Loss of ethane, calculated (electronic energies, gas phase; products apart; closed-shell steps only; ±0.02 eV)

reaction energy in eV
CCCC(=C=N)CC → C=C(C#N)CC.CC: -0.20
C=C[C@@H](C)[C@@](O)(CC)OC → C=CC(C)C(=O)OC.CC: -0.05
CC/N=C(\CC)NS → CC.CCN=C=NS: 1.00
CC[C@@H](O)[C@@H](C)Br → CC.CC(Br)C=O: 0.73
CCOC(N)SC → CC.CSC(N)=O: -0.77
CCC1(OC)CCON1 → CC.COC1=NOCC1: 0.24
CCC(CB(O)CO)NC → C/N=C/CB(O)CO.CC: 0.74
CC[C@@]1(C)C[C@@H]([SiH3])C(=O)N1 → CC.CC1=NC(=O)C([SiH3])C1: 1.02
CCCNOC(C)=O → C=NOC(C)=O.CC: 0.76
C=CP1CCSC1(N)CC → C=CP1CCSC1=N.CC: 0.53